Computed barriers for different R in [R]C1=CC1 with imidazole (addition) (gas phase, no zero-point energy; relative to separate molecules; lowest routes found; machine-learned potential, ±3 kJ/mol)

R = trifluoromethoxy: FC(F)(F)OC1=CC1.c1c[nH]cn1 → FC(F)(F)OC1(C2C=NC=N2)CC1

barrier, kJ/mol
C1=C(C2CO2)C1.c1c[nH]cn1 → C1=NC=N[C@H]1C1([C@H]2CO2)CC1: 153
C1=C(c2cccs2)C1.c1c[nH]cn1 → C1=NC=NC1C1(c2cccs2)CC1: 155
CP(C)C1=CC1.c1c[nH]cn1 → CP(C)C1(C2C=NC=N2)CC1: 158
FC(F)(F)OC1=CC1.c1c[nH]cn1 → FC(F)(F)OC1(C2C=NC=N2)CC1: 163
NCC1=CC1.c1c[nH]cn1 → NCC1(C2C=NC=N2)CC1: 166
C=C(C)C1=CC1.c1c[nH]cn1 → C=C(C)C1(C2C=NC=N2)CC1: 167
BrC1=CC1.c1c[nH]cn1 → BrC1(C2C=NC=N2)CC1: 175